Isomers by computed energy, kcal/mol (gas phase, no zero-point energy; best shapes found)

| isomer | energy |
|---|---|
| CC1=C(O)C(C)N(C)C1 | 0.0 |
| C=C/C(O)=C(/C)CNC | 14.0 ± 0.6 |
| CNC[C@@]1(C)C(=O)[C@@H]1C | 27.6 ± 0.6 |

---

| isomer | energy |
|---|---|
| C[Si@H]1C=C[C@H](S)C1=O | 0.0 |
| C[Si@@]12C[C@@H]1[C@H](S)C2=O | 23.8 ± 0.6 |
| C[Si](=C=O)C/C=C\S | 26.0 ± 0.6 |
| C[Si@@]12C[C@@H]1[C@@H]1S[C@@]12O | 42.4 ± 0.6 |

---

| isomer | energy |
|---|---|
| Cc1nc(=O)[nH]c(=O)[nH]1 | 0.0 |
| Cc1nc(O)[nH]c(=O)n1 | 11.3 ± 0.6 |
| C/C(N=C=O)=N/C(N)=O | 21.9 ± 0.6 |
| Cc1nc(=O)oc(=N)[nH]1 | 25.0 ± 0.6 |
| C/C(N=C=O)=N/C(=N)O | 38.0 ± 0.6 |

---

| isomer | energy |
|---|---|
| S=C/C=C\S | 0.0 |
| S=C/C=C/S | 0.4 ± 0.4 |
| SC1C=CS1 | 8.8 ± 0.4 |
| S[C@H]1[C@H]2S[C@@H]12 | 31.0 ± 0.4 |
| S=CC1[CH-][SH+]1 | 64.5 ± 0.4 |

---

| isomer | energy |
|---|---|
| COC1COP1C | 0.0 |
| COC(C=O)PC | 2.9 ± 0.5 |
| CO/C=C/OPC | 6.6 ± 0.5 |
| C=PC(CO)OC | 17.8 ± 0.5 |
| CO[C-]1C[OH+]P1C | 85.7 ± 0.5 |

---

| isomer | energy |
|---|---|
| CN1CCC(C)(P)N=C1SN | 0.0 |
| CCN(C)/C(=N\C(C)=P)SN | 17.7 ± 0.8 |
| C=CC(C)(P)/N=C(\NC)SN | 20.0 ± 0.8 |

---

| isomer | energy |
|---|---|
| CC1=CCCN=C1C | 0.0 |
| C=C1NCCC=C1C | 3.3 ± 0.6 |
| CC1=C(C)NCC=C1 | 4.8 ± 0.6 |
| C=C1N2CCCC12C | 29.5 ± 0.6 |
| C=C1[NH2+]CC=C[C-]1C | 51.0 ± 0.6 |
| CC1=C2CC1CCN2 | 66.7 ± 0.6 |

---

| isomer | energy |
|---|---|
| C=C(C(C)Br)C(C)(C)F | 0.0 |
| C=C(Br)C(C)C(C)(C)F | 0.5 ± 0.6 |
| C=C(Br)C(F)C(C)(C)C | 5.2 ± 0.6 |

---

| isomer | energy |
|---|---|
| C[C@@H](N)[C@@]1(O)C=NCO1 | 0.0 |
| C=NCOC(=O)C(C)N | 1.0 ± 0.7 |
| C=N[C@@H](O)C(=O)[C@@H](C)N | 7.0 ± 0.6 |
| CC(N)C(=O)/C=N\CO | 13.1 ± 0.6 |
| [C-]#[N+]CO[C@@H](O)[C@@H](C)N | 19.0 ± 0.7 |
| C[C@@H](N)[C@@]1(O)[C]NCO1 | 36.2 ± 0.6 |

---

| isomer | energy |
|---|---|
| O=C(SS)C(Br)CO | 0.0 |
| OCC(Br)C(O)=S=S | 7.1 ± 0.6 |
| OC/C(Br)=C(\O)SS | 15.1 ± 0.6 |